Computed reactions, easiest found (gas phase, electronic energies; closed-shell steps only; ±4 kJ/mol)

Reactions of CS(=O)/C=C/c1ccc(C#N)cc1
* C[S+](O)[CH-]C1C2=C1C=C(C#N)C=C2, Ea = 378 kJ/mol, energy change 320 kJ/mol